Computed reactions and their energies (gas phase, no zero-point energy; products apart; from a machine-learned potential, ±0.4 kcal/mol)

reactant: OC(Cl)SSS
product: Cl.O=CSSS
reaction energy: 4.8 kcal/mol

reactant: OC(Cl)SSS
product: OC(SS)SCl
reaction energy: 9.7 kcal/mol

reactant: OC(Cl)SSS
product: O=CCl.SSS
reaction energy: 11.3 kcal/mol

reactant: OC(Cl)SSS
product: OC=S.SSCl
reaction energy: 18.6 kcal/mol